Computed reactions and their energies (gas phase, electronic energies; reactants and products apart; closed-shell steps only; ±3 kJ/mol)

reaction, reaction energy (kJ/mol)
C=CO.COc1ccc(CBr)cc1>>COC1=CC=C(CBr)CC1CC=O,-10
C=CO.COc1ccc(CBr)cc1>>CO[C@]1(/C=C\O)C=C[C@H](CBr)C=C1,42
C=CO.COc1ccc(CBr)cc1>>C=CO[C@@H]1C=C(OC)C=C[C@H]1CBr,77
CCC(S)/C=C(/C)NO>>CC/C=C\C(C)=N\O.S,29
CCC(S)/C=C(/C)NO>>CCC(S)C/C(C)=[NH+]\[O-],-21
CCC(S)/C=C(/C)NO>>CCC(S)C/C(C)=N/O,-59
CCC(S)/C=C(/C)NO>>CC[C@@H]1S[C@@H]1C(C)=N.O,-119
CCC(S)/C=C(/C)NO>>CC/C(S)=C/C(C)=N.O,-138
CNC/C(F)=C/Cl>>C=C(F)CCl.C=N,63
CNC/C(F)=C/Cl>>CN/C=C(\F)CCl,-22
CNC/C(F)=C/Cl>>CN1CC1(F)CCl,27
CNC/C(F)=C/Cl>>CNC=C=CCl.F,88
CNC/C(F)=C/Cl>>CNC/C=C(\F)Cl,9
C/C=N\COC(C)(N)C[SiH3]>>C/C=N\CO.CC(=N)C[SiH3],54
C/C=N\COC(C)(N)C[SiH3]>>C=C(C[SiH3])OC/N=C\C.N,101
C/C=N\COC(C)(N)C[SiH3]>>C[C]NCOC(C)(N)C[SiH3],143
C/C=N\COC(C)(N)C[SiH3]>>C/C=N\COC(C)=N.C[SiH3],33
O=C(O)CCBr.c1ccoc1>>O=C(CCBr)OC1CC=CO1,-7
O=C(O)CCBr.c1ccoc1>>O/C(=C/CBr)OC1C=COC1,115
O=C(O)CCBr.c1ccoc1>>O/C(=C/CBr)OC1CC=CO1,90
O=C(O)CCBr.c1ccoc1>>O=C(O)[C@@H](CBr)[C@H]1C=CCO1,-16
COC(=O)C1(C=N)CC1>>COC(=O)C1=CNCC1,-66
COC(=O)C1(C=N)CC1>>C=C/C(=C\N)C(=O)OC,-34
COC(=O)C1(C=N)CC1>>COCCC(=C=O)C=N,78